Calculated relative energies of isomers, kJ/mol (gas phase, electronic energies; best shapes found; ±3 kJ/mol)

C/C(CN)=N/C(F)=S  0
CC1(CN)N=C(F)S1  9
CC(=C\N)/N=C(/F)S  15

---

CNC(=O)C(C)C/C=C/S[SiH3]  0
CNC1=C(C)CC(CS[SiH3])O1  52
CN=C=C(C)CC(O)CS[SiH3]  138